CSC(=O)COc1ccccc1 with 5 partners: lowest computed barriers found (electronic energies, gas phase; relative to separate molecules)

| partner | products | barrier (kJ/mol) | reaction energy (kJ/mol) |
|---|---|---|---|
| nitrone | CSC1(COc2ccccc2)OCN(C)O1 | 75 ± 5 | -28 ± 5 |
| phosphaethene | CSC(=O)COC1=C[C@H]2C=C[C@@H]1CP2 | 99 ± 4 | -34 ± 4 |
| ozone | O=C(COc1ccccc1)SCOOO | 105 ± 9 | -177 ± 4 |
| silane | CSC(COc1ccccc1)O[SiH3] | 162 ± 4 | -130 ± 4 |
| 1,3-butadiene | C=C=CCC(O)(COc1ccccc1)SC | 225 ± 5 | 37 ± 5 |